Calculated reactions, lowest barriers found (electronic energies, gas phase; relative to separate molecules; products apart, ions in contact)

reactant: C=C1C[C@H](Cl)[C@H](O)[C@@]1(O)Br
product: Br.C=C1C[C@H](Cl)[C@H](O)C1=O
barrier: 27.5 ± 0.7 kcal/mol
reaction energy: +8.4 ± 0.7 kcal/mol

reactant: C=C1C[C@H](Cl)[C@H](O)[C@@]1(O)Br
product: Br.C=C1CC(Cl)C(O)=C1O
barrier: 30.4 ± 0.7 kcal/mol
reaction energy: +10.7 ± 0.7 kcal/mol

reactant: C=C1C[C@H](Cl)[C@H](O)[C@@]1(O)Br
product: OC1=C(CBr)C[C@H](Cl)[C@@H]1O
barrier: 31.7 ± 0.7 kcal/mol
reaction energy: -5.3 ± 0.7 kcal/mol

reactant: C=C1C[C@H](Cl)[C@H](O)[C@@]1(O)Br
product: C/C(CC(Cl)C=O)=C(\O)Br
barrier: 55.4 ± 0.7 kcal/mol
reaction energy: +10.6 ± 0.7 kcal/mol

reactant: C=C1C[C@H](Cl)[C@H](O)[C@@]1(O)Br
product: C=C1CCC(=O)C1(O)Br.Cl
barrier: 57.9 ± 0.7 kcal/mol
reaction energy: +3.0 ± 0.7 kcal/mol

reactant: C=C1C[C@H](Cl)[C@H](O)[C@@]1(O)Br
product: C=C1[C@H](Cl)C[C@H](O)[C@@]1(O)Br
barrier: 63.4 ± 0.7 kcal/mol
reaction energy: +0.4 ± 0.7 kcal/mol

reactant: C=C1C[C@H](Cl)[C@H](O)[C@@]1(O)Br
product: C[C@]12C[C@H](Cl)[C@H](O1)[C@@]2(O)Br
barrier: 77.2 ± 0.7 kcal/mol
reaction energy: +16.0 ± 0.7 kcal/mol

reactant: C[SiH2]CC(S)SC
product: CS.C[SiH2]CC=S
barrier: 39.1 ± 0.5 kcal/mol
reaction energy: +19.2 ± 0.5 kcal/mol

reactant: C[SiH2]CC(S)SC
product: C=CS.C[SiH2]SC
barrier: 56.5 ± 0.5 kcal/mol
reaction energy: +8.8 ± 0.5 kcal/mol

reactant: C[SiH2]CC(S)SC
product: C[SiH2]/C=C/SC.S
barrier: 58.1 ± 0.5 kcal/mol
reaction energy: +18.7 ± 0.5 kcal/mol

reactant: C[SiH2]CC(S)SC
product: C[SiH2]SC(C)SC
barrier: 71.2 ± 0.5 kcal/mol
reaction energy: -16.4 ± 0.5 kcal/mol

reactant: C[SiH2]CC(S)SC
product: C[Si@H]1CS[C@H](S)C1.[H][H]
barrier: 80.4 ± 0.5 kcal/mol
reaction energy: +8.5 ± 0.5 kcal/mol

reactant: C[SiH2]CC(S)SC
product: C[SiH2]CSC(C)S
barrier: 90.2 ± 0.5 kcal/mol
reaction energy: -1.4 ± 0.5 kcal/mol

reactant: CC(=C=NCl)C(C)N
product: C[C@H](N)[C@](C)(Cl)C#N
barrier: 20.8 ± 2.1 kcal/mol
reaction energy: -48.0 ± 0.6 kcal/mol

reactant: CC(=C=NCl)C(C)N
product: C=C(C#N)C(C)N.Cl
barrier: 26.1 ± 2.1 kcal/mol
reaction energy: -32.9 ± 0.6 kcal/mol

reactant: CC(=C=NCl)C(C)N
product: CC#CNCl.CC=N
barrier: 48.1 ± 0.6 kcal/mol
reaction energy: +37.0 ± 0.6 kcal/mol

reactant: CC(=C=NCl)C(C)N
product: C=CN.CC#CNCl
barrier: 57.0 ± 0.6 kcal/mol
reaction energy: +40.0 ± 0.6 kcal/mol

reactant: CC(=C=NCl)C(C)N
product: CC1=C(NCl)NC1C
barrier: 67.4 ± 0.6 kcal/mol
reaction energy: +6.2 ± 0.6 kcal/mol

reactant: SC1=CCC12C=N2
product: C=C/C(S)=C1C=N\1
barrier: 39.1 ± 0.5 kcal/mol
reaction energy: +2.2 ± 0.5 kcal/mol

reactant: SC1=CCC12C=N2
product: S=C=CCC1=NC1
barrier: 40.4 ± 0.5 kcal/mol
reaction energy: -5.8 ± 0.5 kcal/mol

reactant: SC1=CCC12C=N2
product: N=C[C@]12C[C@H]1C2=S
barrier: 45.1 ± 2.1 kcal/mol
reaction energy: -11.5 ± 0.5 kcal/mol

reactant: SC1=CCC12C=N2
product: N=C=C1CC=C1S
barrier: 48.4 ± 0.5 kcal/mol
reaction energy: -14.3 ± 0.5 kcal/mol

reactant: SC1=CCC12C=N2
product: S=C=CCC1=CN1
barrier: 48.5 ± 0.5 kcal/mol
reaction energy: +27.9 ± 0.5 kcal/mol

reactant: SC1=CCC12C=N2
product: N=CC1=CC=C1S
barrier: 51.9 ± 2.1 kcal/mol
reaction energy: +6.7 ± 0.5 kcal/mol

reactant: O=CCSC(=O)C=O
product: O=CC(=O)S/C=C\O
barrier: 36.9 ± 0.6 kcal/mol
reaction energy: +5.1 ± 0.6 kcal/mol

reactant: O=CCSC(=O)C=O
product: O=C=C1OC(O)CS1
barrier: 52.3 ± 0.6 kcal/mol
reaction energy: +21.3 ± 0.6 kcal/mol

reactant: O=CCSC(=O)C=O
product: O=CCS[C]O.[C-]#[O+]
barrier: 59.4 ± 0.6 kcal/mol
reaction energy: +43.1 ± 0.6 kcal/mol

reactant: O=CCSC(=O)C=O
product: O=CCOC(=S)C=O
barrier: 62.8 ± 0.6 kcal/mol
reaction energy: +13.0 ± 0.6 kcal/mol

reactant: O=CCSC(=O)C=O
product: O=CC1OC(=O)CS1
barrier: 64.6 ± 0.6 kcal/mol
reaction energy: -12.9 ± 0.6 kcal/mol

reactant: O=CCSC(=O)C=O
product: O=CC(=O)S/C=C/O
barrier: 68.7 ± 0.6 kcal/mol
reaction energy: +8.2 ± 0.6 kcal/mol

reactant: CCC(O)(/N=C/N)NC
product: CCC(=O)/N=C/N.CN
barrier: 33.6 ± 0.6 kcal/mol
reaction energy: +4.5 ± 0.6 kcal/mol

reactant: CCC(O)(/N=C/N)NC
product: CCC(=N/C)/N=C/N.O
barrier: 41.2 ± 0.6 kcal/mol
reaction energy: +10.7 ± 0.6 kcal/mol

reactant: CCC(O)(/N=C/N)NC
product: CCC(O)(NC)NC=N
barrier: 50.9 ± 0.6 kcal/mol
reaction energy: +1.4 ± 0.6 kcal/mol

reactant: C=C(N)[O-]
product: C=C([NH-])O
barrier: 36.1 ± 0.3 kcal/mol
reaction energy: +12.5 ± 0.3 kcal/mol

reactant: C=C(N)[O-]
product: CC(=N)[O-]
barrier: 41.2 ± 0.3 kcal/mol
reaction energy: -14.9 ± 0.3 kcal/mol

reactant: C=C(N)[O-]
product: C#C[O-].N
barrier: 50.2 ± 0.3 kcal/mol
reaction energy: +16.3 ± 0.3 kcal/mol

reactant: C=C(N)[O-]
product: [CH-]=C(N)O
barrier: 66.4 ± 0.3 kcal/mol
reaction energy: +46.9 ± 0.3 kcal/mol

reactant: C=C(N)[O-]
product: NC1[CH-]O1
barrier: 99.2 ± 2.0 kcal/mol
reaction energy: +64.9 ± 0.3 kcal/mol

reactant: CB1CSS1.OCCC(O)F
product: CSSB(C)OC(F)CCO
barrier: 32.4 ± 0.8 kcal/mol
reaction energy: -37.1 ± 0.8 kcal/mol